Calculated reaction energies (gas phase, no zero-point energy; relative to the pair in contact; products in contact; closed-shell steps only; machine-learned potential, ±3 kJ/mol)

C[S-:2].O=C(F)[CH2:1]C(F)(F)F → C[SH:2].[O-]/C(F)=[CH:1]/C(F)(F)F (hydrogen transfer between molecules): broken C1-H3; formed H3-S2; reaction energy -13 kJ/mol

C[S-:4].O=[C:2]([CH2:1]C(F)(F)F)[F:3] → C[S:4][CH2:1]C(F)(F)F.[F-:3].[O+]#[C-:2] (loss of fluoride): broken C1-C2, C2-F3; formed C1-S4; reaction energy 19 kJ/mol

C[S-:4].O=C(F)[CH2:1][C:2](F)(F)[F:3] → C[S:4][C:2](F)(F)/[CH:1]=C(/[O-])F.[FH:3] (exchange): broken C1-H5, C2-F3; formed C2-S4, F3-H5; reaction energy -27 kJ/mol

* * *

O=C(F)[CH2:1]c1ccccc1.[F-:2] → [FH:2].[O-]/C(F)=[CH:1]/c1ccccc1 (hydrogen transfer between molecules): broken C1-H3; formed H3-F2; reaction energy -38 kJ/mol

O=[C:2](F)[CH2:1][c:3]1ccccc1.[F-:4] → [O-][C:2](F)([CH2:1][F:4])[c:3]1ccccc1 (two become one): broken C1-C3; formed C1-F4, C2-C3; reaction energy 60 kJ/mol

* * *

CC#[C:3][CH2:1][C:2](=O)F.[Cl-:4] → CC#[C:3][C:2]([O-])(F)[CH2:1][Cl:4] (two become one): broken C1-C3; formed C1-Cl4, C2-C3; reaction energy 144 kJ/mol

C[C:4]#C[CH2:1][C:2](=O)[F:3].[Cl-:5] → C[C:4](=C=[CH2:1])[Cl:5].[F-:3].[O+]#[C-:2] (loss of fluoride): broken C1-C2, C2-F3; formed C4-Cl5; reaction energy 192 kJ/mol

CC#[C:2][CH2:1]C(=O)F.[Cl-:3] → CC#[C:2][Cl:3].[O-]C(F)=[CH2:1] (substitution at carbon): broken C1-C2; formed C2-Cl3; reaction energy 204 kJ/mol

* * *

C=C(C)[CH2:1]C(=O)F.C=C[O-:2] → C=C(C)/[CH:1]=C(\[O-])F.C=C[OH:2] (hydrogen transfer between molecules): broken C1-H3; formed H3-O2; reaction energy -27 kJ/mol

C=C(C)[CH2:1]C(=O)F.[O-]C=[CH2:2] → C=C(C)/[CH:1]=C(\[O-])F.O=C[CH3:2] (hydrogen transfer between molecules): broken C1-H3; formed H3-C2; reaction energy -53 kJ/mol

C=C[O-:4].C[C:2]([CH2:1]C(=O)F)=[CH2:3] → C=C[OH:4].C[C:2]#[CH:3].[O-]C(F)=[CH2:1] (fragmentation): broken C1-C2, C3-H5; formed H5-O4; reaction energy 171 kJ/mol

C=C[O-:4].C=[C:3](C)[CH2:1][C:2](=O)F → C=C[O:4][CH2:1][C:2]([O-])(F)[C:3](=C)C (two become one): broken C1-C3; formed C1-O4, C2-C3; reaction energy 68 kJ/mol

C=C[O-:3].C=[C:2](C)[CH2:1]C(=O)F → C=C[O:3][C:2](=C)C.[O-]C(F)=[CH2:1] (substitution at carbon): broken C1-C2; formed C2-O3; reaction energy 75 kJ/mol

* * *

CC(=O)[NH:1]CC(=O)F.N#[C-:2] → C/C([O-])=[N:1]/CC(=O)F.N#[CH:2] (hydrogen transfer between molecules): broken N1-H3; formed H3-C2; reaction energy 27 kJ/mol

CC(=O)NC[C:1](=O)F.N#[C-:2] → CC(=O)NC[C:1]([O-])(F)[C:2]#N (addition): formed C1-C2; reaction energy 5 kJ/mol

CC(=O)N[CH2:1]C(=O)F.N#[C-:2] → CC(=O)N/[CH:1]=C(/[O-])F.N#[CH:2] (hydrogen transfer between molecules): broken C1-H3; formed H3-C2; reaction energy 61 kJ/mol

C[C:2](NC[C:1](=O)F)=[O:3].N#[C-:4] → C[C@:2]1([C:4]#N)NC[C@:1]([O-])(F)[O:3]1 (two become one): formed C1-O3, C2-C4; reaction energy 67 kJ/mol

CC([NH:1]CC(=O)F)=[O:2].[C-]#N → C/C(=[N:1]/CC(=O)F)[OH:2].[C-]#N (hydrogen shift, carried by another molecule): broken N1-H3; formed O2-H3; reaction energy 51 kJ/mol

* * *

C=C[O-:2].O=C(F)[CH2:1]C(F)F → C=C[OH:2].[O-]/C(F)=[CH:1]/C(F)F (hydrogen transfer between molecules): broken C1-H3; formed H3-O2; reaction energy -18 kJ/mol

O=C(F)[CH2:1]C(F)F.[O-]C=[CH2:2] → O=C[CH3:2].[O-]/C(F)=[CH:1]/C(F)F (hydrogen transfer between molecules): broken C1-H3; formed H3-C2; reaction energy -52 kJ/mol

C=C[O-:4].O=[C:1](F)C[CH:2](F)[F:3] → C=C[O:4][CH:2](F)C[C:1]([O-])(F)[F:3] (two become one): broken C2-F3; formed C1-F3, C2-O4; reaction energy -37 kJ/mol

* * *

CC(=O)O[CH2:1][C:2](=O)[F:3].[Cl-:4] → CC(=O)O[CH2:1][Cl:4].[F-:3].[O+]#[C-:2] (loss of fluoride): broken C1-C2, C2-F3; formed C1-Cl4; reaction energy 166 kJ/mol

CC(=O)[O:2][CH2:1]C(=O)F.[Cl-:3] → CC([O-])=[O:2].O=C(F)[CH2:1][Cl:3] (substitution at carbon): broken C1-O2; formed C1-Cl3; reaction energy 55 kJ/mol

* * *

O=C(F)[CH2:1][c:2]1ccc(F)cc1.[Br-:3] → Fc1cc[c:2]([Br:3])cc1.[O-]C(F)=[CH2:1] (substitution at carbon): broken C1-C2; formed C2-Br3; reaction energy 215 kJ/mol